Calculated reactions (gas phase, electronic energies; relative to separate molecules)

CC(=O)O[C:1](CC=O)=[O:2].C[N+](=[CH2:3])[O-:4] → CC(=O)O[C:1]1(CC=O)[O:2][CH2:3]N(C)[O:4]1 ([3+2] cycloaddition): formed C1-O4, O2-C3; activation energy 0.32 ± 0.04 eV

C[C:3](=O)[O:2]C(CC=O)=[O:1].C[N+](=[CH2:4])[O-:5] → CN([CH2:4][O:1]C(CC=O)=[O:2])[O:5][C:3](C)=O (two become one): broken O2-C3; formed O1-C4, C3-O5; activation energy 0.52 ± 0.04 eV

CC(=O)OC(=O)[CH2:1][CH:2]=O.C[N+](=[CH2:3])[O-:4] → CC(=O)OC(=O)[CH2:1][O:4]N(C)[CH2:3][CH:2]=O (two become one): broken C1-C2; formed C1-O4, C2-C3; activation energy 2.19 ± 0.10 eV

C=[N+:3]([CH3:4])[O-:5].CC(=O)OC(=O)C[CH:1]=[O:2] → C=[N:3][O:5][CH:1](CC(=O)OC(C)=O)[O:2][CH3:4] (two become one): broken N3-C4; formed C1-O5, O2-C4; activation energy 2.66 ± 0.04 eV